Calculated reactions, lowest barriers found (gas phase, no zero-point energy; reactants and products apart; closed-shell steps only; machine-learned potential)

CC[C@@H]1[BH2-][S+]=C1[C@]1(C)C=CC1
→ C=C/C=C(/C)C1=[S+][BH2-]C1CC: barrier 116 ± 3 kJ/mol, ΔE -29 ± 3 kJ/mol
→ C=C/C=C(\C)C1=[S+][BH2-]C1CC: barrier 137 ± 3 kJ/mol, ΔE -42 ± 3 kJ/mol


C#[N+][O-].Clc1ccc(C2=CC2)cc1
→ Clc1ccc([C@@]23C[C@@H]2C=NO3)cc1: barrier 37 ± 4 kJ/mol, ΔE -282 ± 4 kJ/mol
→ ClC1=C[C@@H]2ON=C[C@]2(C2=CC2)C=C1: barrier 104 ± 4 kJ/mol, ΔE -26 ± 4 kJ/mol
→ C#Cc1ccc(Cl)cc1.C#N.C=O: barrier 293 ± 9 kJ/mol, ΔE -186 ± 4 kJ/mol


CC(N)C(O)=S.S=C=C1NS1
→ CC(N)C(=O)S/C(S)=C1/NS1: barrier 19 ± 3 kJ/mol, ΔE -145 ± 3 kJ/mol
→ C[C@@](N)(C(O)=S)[C@]1(C=S)NS1: barrier 42 ± 3 kJ/mol, ΔE -191 ± 3 kJ/mol


C=NC(C=O)C(C)=N
→ C=N/C=C/O.CC#N: barrier 139 ± 2 kJ/mol, ΔE +42 ± 2 kJ/mol
→ C/N=C/C=O.CC#N: barrier 161 ± 2 kJ/mol, ΔE +9 ± 2 kJ/mol
→ CC(=N)C1=NCOC1: barrier 229 ± 2 kJ/mol, ΔE -52 ± 2 kJ/mol
→ CC(=N)C1=COCN1: barrier 302 ± 2 kJ/mol, ΔE -22 ± 2 kJ/mol


COC1=C(Cl)N1.O=C1C(=O)N2ON1O2
→ COC(=N)/C(Cl)=[N+](/[O-])C(=O)C(=O)N=O: barrier 19 ± 4 kJ/mol, ΔE -610 ± 9 kJ/mol


NC(=O)C1=CS1.NC1CN=C1F
→ NC(=O)/C(=C\[S-])[NH2+]C1CN=C1F: barrier 31 ± 4 kJ/mol, ΔE -170 ± 4 kJ/mol
→ F.N=C(OC1=NCC1N)C1=CS1: barrier 169 ± 4 kJ/mol, ΔE +51 ± 4 kJ/mol
→ C1=CS1.NC(=O)NC1CN=C1F: barrier 172 ± 4 kJ/mol, ΔE -15 ± 4 kJ/mol


CC(=C=CO)NN=S
→ CC(=C=CO)/N=N/S: barrier 124 ± 2 kJ/mol, ΔE +9 ± 2 kJ/mol
→ C/C(=C\C=O)NN=S: barrier 168 ± 2 kJ/mol, ΔE -106 ± 2 kJ/mol
→ CC(=C=CO)NS#N: barrier 186 ± 9 kJ/mol, ΔE +12 ± 3 kJ/mol
→ CC1(C#CO)NN1S: barrier 218 ± 2 kJ/mol, ΔE +124 ± 2 kJ/mol


C=CO.OB(O)C1=CC1
→ O=CCC1(B(O)O)CC1: barrier 80 ± 3 kJ/mol, ΔE -227 ± 3 kJ/mol
→ CC(O)OB(O)C1=CC1: barrier 201 ± 3 kJ/mol, ΔE -79 ± 3 kJ/mol


C[Si](C)(C)N(N)P
→ C[Si](C)(C)[NH2+][N-]P: barrier 167 ± 2 kJ/mol, ΔE +140 ± 2 kJ/mol
→ C[Si](C)(C)N([NH3+])[PH-]: barrier 200 ± 2 kJ/mol, ΔE +182 ± 2 kJ/mol
→ C.C[Si]1(C)PN1N: barrier 307 ± 2 kJ/mol, ΔE +137 ± 2 kJ/mol
→ C.C[Si]1(C)NN1P: barrier 327 ± 2 kJ/mol, ΔE +121 ± 2 kJ/mol


C=CC1=C(OCCl)C1
→ C=CC(=C)[C]OCCl: barrier 172 ± 3 kJ/mol, ΔE +46 ± 2 kJ/mol
→ C/C=C1C=C\1OCCl: barrier 249 ± 2 kJ/mol, ΔE +17 ± 2 kJ/mol
→ C/C=C1C=C/1OCCl: barrier 364 ± 2 kJ/mol, ΔE +27 ± 2 kJ/mol


C#CC(=S)C=S.CSC(=O)CCl
→ C#CC(C=S)SO/C(=C/Cl)SC: barrier 178 ± 4 kJ/mol, ΔE +81 ± 4 kJ/mol
→ C#CC(=C=S)SOC(CCl)SC: barrier 221 ± 4 kJ/mol, ΔE +55 ± 4 kJ/mol


NNC/C(CF)=N/O
→ C=C(CNN)N=O.F: barrier 194 ± 2 kJ/mol, ΔE +106 ± 2 kJ/mol
→ C=C(CF)NO.N=N: barrier 201 ± 3 kJ/mol, ΔE +115 ± 2 kJ/mol
→ NN/C=C(\CF)NO: barrier 270 ± 2 kJ/mol, ΔE +51 ± 2 kJ/mol
→ ONC1(CF)CNN1: barrier 281 ± 2 kJ/mol, ΔE +68 ± 2 kJ/mol
→ N[NH2+]C/C(CF)=N/[O-]: barrier 282 ± 3 kJ/mol, ΔE +151 ± 2 kJ/mol
→ N.N=C/C(CF)=N/O: barrier 292 ± 2 kJ/mol, ΔE -46 ± 2 kJ/mol